Calculated reaction energies (electronic energies, gas phase; reactants and products apart; ±2 kJ/mol)

Reactant: CC(C)(CCl)N(CN)CO
Product: C=O.CC(C)(CCl)NCN
Reaction energy: 60 kJ/mol

Reactant: CC(C)(CCl)N(CN)CO
Product: CCC(C)(Cl)N(CN)CO
Reaction energy: -33 kJ/mol

Reactant: CC(C)(CCl)N(CN)CO
Product: CC1(C)COCN1CN.Cl
Reaction energy: 33 kJ/mol

Reactant: CC(C)(CCl)N(CN)CO
Product: CC(C)(C)N(C=O)CN.Cl
Reaction energy: -50 kJ/mol

Reactant: B1CC1C1CC1.O=C(Cl)C1CO1
Product: Cl[C@H](OB1C[C@@H]1C1CC1)[C@@H]1CO1
Reaction energy: -189 kJ/mol

Reactant: CC(=O)/[N+](C)=C\CF
Product: C/C(O)=[N+](C)/C=C/F
Reaction energy: -18 kJ/mol

Reactant: CC(=O)/[N+](C)=C\CF
Product: CC1=[N+](C)C(F)CO1
Reaction energy: -102 kJ/mol

Reactant: CC(=O)/[N+](C)=C\CF
Product: C/[O+]=C(C)\N=C/CF
Reaction energy: 22 kJ/mol

Reactant: CC(=O)/[N+](C)=C\CF
Product: C/C(O)=[N+]1/CC1CF
Reaction energy: 26 kJ/mol

Reactant: C/C(S)=N/C#N.CC#C/C=C/O
Product: C=C=C(/C=C/O)C(=N)/N=C(/C)S
Reaction energy: -45 kJ/mol

Reactant: C/C(S)=N/C#N.CC#C/C=C/O
Product: CC#C/C=C(/O)C(C)(S)N=C=N
Reaction energy: -37 kJ/mol

Reactant: CC1C=C(N)NS1
Product: C/C=C\C(N)=[NH+]/[S-]
Reaction energy: 57 kJ/mol

Reactant: CC1C=C(N)NS1
Product: C/C(S)=C/C(=N)N
Reaction energy: -28 kJ/mol

Reactant: CC1C=C(N)NS1
Product: Cc1cc(N)ns1.[H][H]
Reaction energy: 3 kJ/mol

Reactant: CC1C=C(N)NS1
Product: CC1CC(=N)NS1
Reaction energy: -24 kJ/mol

Reactant: CC1C=C(N)NS1
Product: C.Nc1ccsn1
Reaction energy: -52 kJ/mol

Reactant: C/C=C(\C)C1(C)CC=N1
Product: C=C/N=C(C)\C(C)=C\C
Reaction energy: -25 kJ/mol

Reactant: C/C=C(\C)C1(C)CC=N1
Product: C#N.C=C(C)/C(C)=C/C
Reaction energy: -3 kJ/mol